[1,2] hydrogen shift: 6 computed examples (electronic energies, gas phase; closed-shell steps only; ±2 kJ/mol)

barrier, reaction energy in kJ/mol
CCC/N=C(/C)C=S → CC/C=[NH+]/C(C)=C\[S-]: 247, 3
N#CC1CC=N[C]O1 → N#CC1C[C]N[C]O1: 328, 111
CC(/C(=N/O)C(=O)Br)=C(\N)O → CC(/C(=[NH+]/[O-])C(=O)Br)=C(\N)O: 263, 74
N#C[BH-](Br)C1=[NH+]C1 → N#CB(Br)C1CN1: 34, -114
CCCC(=S)C1=NCCC1 → CCC/C([S-])=C1/CCC=[NH+]1: 271, 79
O=C1COC=C1Cl → O=C1C[OH+][C-]=C1Cl: 378, 306